Calculated reactions (gas phase, electronic energies; products apart; closed-shell steps only; from a machine-learned potential, ±0.7 kcal/mol)

O=C(O)C1C[NH:3][O:4][C:1](=O)[BH:2]1 → O=C(O)C(C[N:3]=[O:4])[BH2-:2][C:1]#[O+] (rearrangement): broken C1–O4, N3–H5; formed B2–H5; activation energy 49 kcal/mol, reaction energy 12 kcal/mol

O=C(O)C1BC(=[O:1])[O:4][NH:3][CH2:2]1 → O=C(O)C(BC([OH:1])=[O:4])[CH:2]=[NH:3] (rearrangement): broken C2–H5, N3–O4; formed O1–H5; activation energy 52 kcal/mol, reaction energy -35 kcal/mol

O=C1B[CH:1]([C:2](=O)[OH:3])CNO1 → O=C1B[CH2:1]CNO1.O=[C:2]=[O:3] (loss of carbon dioxide): broken C1–C2, O3–H4; formed C1–H4; activation energy 76 kcal/mol, reaction energy -7 kcal/mol